Calculated reactions, lowest barriers found (gas phase, electronic energies; reactants and products apart; closed-shell steps only; from a machine-learned potential)

reaction, barrier, reaction energy (eV)
C=C(F)C(=S)[C@H](C)[C@@H](C)CC -> C=C(F)/C(S)=C(/C)C(C)CC | 2.70 ± 0.03 | 0.09 ± 0.03
COC1=CCS1.NC1(F)CC1 -> COC1(NC2(F)CC2)CCS1 | 2.30 ± 0.03 | -0.94 ± 0.03
BSC1C(=C=C=N)N1CO -> B/[S+]=C/C(=C=C=N)[N-]CO | 1.12 ± 0.09 | 0.68 ± 0.09
BSC1C(=C=C=N)N1CO -> BSC1N=C1C=C=N.C=O | 1.22 ± 0.03 | -0.13 ± 0.03
BSC1C(=C=C=N)N1CO -> BSC(C#CC=N)/N=C\O | 1.60 ± 0.03 | -1.38 ± 0.03
BSC1C(=C=C=N)N1CO -> BSC(C#CC=N)/N=C/O | 1.77 ± 0.03 | -1.55 ± 0.03
BSC1C(=C=C=N)N1CO -> BSC(C#CC#N)NCO | 2.12 ± 0.03 | -1.73 ± 0.03
BSC1C(=C=C=N)N1CO -> BSC1NC1=C=C=N.C=O | 2.28 ± 0.03 | 0.83 ± 0.03
BSC1C(=C=C=N)N1CO -> BSC1/C(=C/C#N)N1CO | 3.00 ± 0.03 | -1.64 ± 0.03
N=C1[C@H]2N=CC[C@@]12O -> NC1=CN=CCC1=O | 0.14 ± 0.02 | -1.93 ± 0.02
N=C1[C@H]2N=CC[C@@]12O -> N#CC1(O)C=NCC1 | 1.41 ± 0.02 | -1.59 ± 0.02
N=C1[C@H]2N=CC[C@@]12O -> N=CC1(O)C=CN=C1 | 2.01 ± 0.03 | -0.95 ± 0.02
C1=CC2N=C2C1.O=C(S)CCS -> SC/C=C(\S)O[C@]12CC=C[C@H]1N2 | 0.96 ± 0.04 | -1.15 ± 0.04
C1=CC2N=C2C1.O=C(S)CCS -> S=C(CCS)O[C@H]1CC2=N[C@@H]2C1 | 1.40 ± 0.04 | -0.68 ± 0.04
CC1(C=O)CN=C(N)C1 -> C=NC1(N)CC(C)=CO1 | 2.27 ± 0.03 | 1.02 ± 0.03
CC1(C=O)CN=C(N)C1 -> CC1(C=O)CNC(=N)C1 | 2.32 ± 0.03 | 0.15 ± 0.03
CC1(C=O)CN=C(N)C1 -> C[C@]12C=C(N)N(C1)[C@H]2O | 2.97 ± 0.03 | 2.12 ± 0.03
CC1(C=O)CN=C(N)C1 -> CC(C)(C=O)CN=C=N | 4.19 ± 0.03 | 0.88 ± 0.03
CC(C)[C@]1(N)[C@H](N)CN1C -> CNCC(N)C(=N)C(C)C | 2.19 ± 0.03 | -0.40 ± 0.03
CC(C)[C@]1(N)[C@H](N)CN1C -> C/N=C(\N)C(C)C.C=CN | 2.93 ± 0.09 | -0.03 ± 0.03
CC(C)[C@]1(N)[C@H](N)CN1C -> CC(C)C(=N)N(C)CCN | 3.85 ± 0.03 | -0.54 ± 0.03
CC(C)[C@]1(N)[C@H](N)CN1C -> CC(C)C(N)N(C)CC=N | 3.97 ± 0.03 | -0.09 ± 0.03
CC(C)[C@]1(N)[C@H](N)CN1C -> CCC.CN1CC(N)C1=N | 4.26 ± 0.03 | 0.32 ± 0.03
[BH3-]/[O+]=C/CC(=O)O -> BOCCC(=O)O | 0.86 ± 0.02 | -1.86 ± 0.02
[BH3-]/[O+]=C/CC(=O)O -> O=C=O.[BH3-][OH+]C=C | 1.51 ± 0.02 | 0.20 ± 0.02